Computed reactions and barriers (gas phase, no zero-point energy; reactants and products apart; machine-learned potential)

reactant: [O-][N+:4]#[CH:3].c1coc(-[c:1]2cc[cH:2]o2)c1
product: [O-][N+:4]1=[CH:3][C@@H:2]2C=C[C@@:1]1(c1ccco1)O2
bonds: formed C1–N4, C2–C3
reaction energy: 0.20 ± 0.04 eV
barrier: 1.24 ± 0.04 eV

reactant: C#[N+:2][O-:3].c1coc(-c2ccc[o:1]2)c1
product: C#[N:2].c1coc(-c2ccc[o+:1]2[O-:3])c1
bonds: broken N2–O3; formed O1–O3
reaction energy: 2.92 ± 0.04 eV
barrier: 3.34 ± 0.04 eV

reactant: C#[N+:3][O-:4].c1coc(-c2cc[cH:1][o:2]2)c1
product: C#[N:3].C(=C/[CH:1]=[O:4])/C(c1ccco1)=[O:2]
bonds: broken C1–O2, N3–O4; formed C1–O4
reaction energy: -1.80 ± 0.04 eV
barrier: 3.73 ± 0.10 eV